Computed reactions and their energies (gas phase, electronic energies; products apart; closed-shell steps only; ±0.6 kcal/mol)

C=CC(C)(C)C/N=C\C
* C=CC(=C)C.C=NCC, energy change 21.6 kcal/mol
* C=C=C(C)C.C=NCC, energy change 34.9 kcal/mol
* CC1C=CC(C)(C)CN1, energy change -18.2 kcal/mol
* CC1CC=NCC1(C)C, energy change -22.7 kcal/mol